Calculated relative energies of isomers, eV (gas phase, electronic energies; best shapes found; machine-learned potential, ±0.03 eV)

O=C(Cl)C1(Cl)CCCCO1  0.00
O=C(Cl)C(=O)CCCCCl  0.16
O=C1OCCCCC1(Cl)Cl  0.18
O[C@]1(Cl)[C@H]2CC[C@]1(Cl)OC2  0.24
C=CCCC(O)(Cl)C(=O)Cl  0.52
O=C1CCCCOC1(Cl)Cl  0.52
O=C(Cl)/C(Cl)=C/CCCO  0.66
O=CCCC/C(Cl)=C(\O)Cl  0.85
C=CCCO/C(Cl)=C(\O)Cl  1.87

CCC1=NC=CC1=O  0.00
O=C1CC=NC12CC2  0.07
OC1=CC=NC12CC2  0.34
C1=NC2=C(C1)OCC2  0.49
[C-]#[N+]C1(C(C)=O)CC1  0.85
O=C1C[C]NC12CC2  1.67

N=CNC/C=C/S  0.00
N=C/C(=C\S)CN  0.05
NC1NC/C1=C/S  0.64

CC1=C2[C@H](F)[C@H]2C=C1  0.00
CC1=CCC2C(F)=C12  0.82
C=C/C(C)=C1C=C\1F  0.90

CCC(N)(C=O)/C(C)=C/O  0.00
CC/C(N)=C(C)\C(O)=C/O  0.13
CCC(N)(CO)C(C)=C=O  0.16
CC[C@]1(N)C(C)=C(O)[C@H]1O  0.25
CC[C@]1(N)[C@H](C)[C@@]2(O)O[C@@H]12  1.00

CC(=N)CPS  0.00
C/C(N)=C/PS  0.01
CC(=[NH2+])CP[S-]  0.17